Computed reactions, easiest found (electronic energies, gas phase; products apart; closed-shell steps only; machine-learned potential)

{"reactant": "CC(CCN)C(=N)CO", "reactions_kcal_mol": [{"product": "C/C(CCN)=C(\\N)CO", "barrier": 77.0, "reaction_energy": 3.8, "error": 0.6, "type": "[1,3] hydrogen shift"}, {"product": "CC1CCNC1=N.CO", "barrier": 82.9, "reaction_energy": 1.4, "error": 0.6, "type": "loss of methanol"}, {"product": "C=N.CC(C)C(=N)CO", "barrier": 84.8, "reaction_energy": 22.5, "error": 2.1}, {"product": "C=O.CCCCN.[C-]#[NH+]", "barrier": 93.4, "reaction_energy": 48.5, "error": 0.6}, {"product": "C=O.CC(C=N)CCN", "barrier": 103.5, "reaction_energy": 22.5, "error": 0.6, "type": "loss of formaldehyde"}]}

---

{"reactant": "CC[C@H](C)[C@H](Br)OC", "reactions_kcal_mol": [{"product": "Br.CC/C(C)=C/OC", "barrier": 35.4, "reaction_energy": 22.1, "error": 0.6, "type": "loss of hydrogen bromide"}, {"product": "CC/C(C)=C\\Br.CO", "barrier": 81.9, "reaction_energy": 20.0, "error": 0.6, "type": "loss of methanol"}]}